Calculated reaction energies (electronic energies, gas phase; reactants and products apart; closed-shell steps only; machine-learned potential, ±0.9 kcal/mol)

**CCC(=C=C(C)N)C(N)=O**

| product | reaction energy (kcal/mol) |
|---|---|
| CCC(=C=C(C)N)C(=N)O | 14 |
| CCC#CC(C)N.N=C=O | 24 |
| CCC=C=C(C)N.N=C=O | 21 |

**C[Si](C)(Cl)COC(F)(F)F.P**

| product | reaction energy (kcal/mol) |
|---|---|
| C[Si](C)(Cl)CP.OC(F)(F)F | -16 |

**Br.C[Si](C)(Cl)Cc1ccccc1**

| product | reaction energy (kcal/mol) |
|---|---|
| C[Si](C)(Cl)CC1(Br)C=CC=CC1 | 16 |
| C[Si](C)(Cl)CC1=CC(Br)CC=C1 | 12 |
| C[Si](C)(Cl)CC1=CC=CC(Br)C1 | 12 |
| C[Si](C)(Cl)CC1=CC=CCC1Br | 12 |
| C[Si](C)(Cl)C[C@@H]1C=C[C@@H](Br)C=C1 | 18 |
| C[Si](C)(Cl)CC1=CCC(Br)C=C1 | 12 |